Isomers by computed energy, kJ/mol (gas phase, no zero-point energy; best shapes found; ±3 kJ/mol)

isomer,energy
C=C/C=C1/OCNC1C=C,0
C=CC#CC(C=C)NCO,116
C=C/C=C1\C(C=C)N1CO,123
C=C=C=C1[C@H](C)[C@@H]1NCO,206
OCN[C@H]1C2=C=CCC[C@@H]21,228

isomer,energy
CC1=C(/N=C(\C)O)C(F)C1,0
C[C@@H]1C[C@@H](F)[C@@]12CC(O)=N2,31
C=CCC(F)/C=N/C(=C)O,55
C=C(O)/N=C1\[C@H](C)C[C@H]1F,59

isomer,energy
CC1=NN(C)CC1,0
C=C1CCN(C)N1,70
CC1C[CH-][N+](C)=N1,102
CC1=CC[NH+](C)[N-]1,155

isomer,energy
C/C=C1\[C@@H]2S[C@]2(C)C[C@H]1C,0
C=CC1=CS[C@H](C)C[C@H]1C,4
C=C[C@@H](C=S)[C@H](C)/C=C/C,123